Loss of water: 25 computed examples (electronic energies, gas phase; products apart; closed-shell steps only)

barrier, reaction energy in kJ/mol
COC(C)(C)C(=C=O)C(=N)O>>COC(C)(C)C(=C=O)C#N.O  296 ± 3  53 ± 3
CCC/C=C/C(N)O>>CCCC=C=CN.O  278 ± 2  116 ± 2
C[C@]1(Cl)C[C@H](O)N1>>CC1(Cl)C=CN1.O  290 ± 2  117 ± 2
CCC(O)(CC)SNF>>C/C=C(\CC)SNF.O  315 ± 3  62 ± 3
NC(O)C(=S)C(=O)P>>N=CC(=S)C(=O)P.O  243 ± 2  62 ± 2
C=CCC(C=O)/C=C/C(=O)O>>C=CCC(C=O)C=C=C=O.O  354 ± 2  219 ± 2
C[Si@]1(N)OC=C[C@@H](CO)O1>>C=C1C=CO[Si](C)(N)O1.O  315 ± 3  26 ± 3
CCO[C@H](CO)[C@@H](C)CO>>C=C(OCC)C(C)CO.O  331 ± 2  29 ± 2
CCCSC(=O)[SiH](Cl)C(=O)O>>CCCSC(=O)[Si](Cl)=C=O.O  284 ± 3  155 ± 3
NNC(O)(F)CO>>N/N=C(/F)CO.O  275 ± 2  86 ± 2
COCC(SC)N(C)O>>C=NC(COC)SC.O  276 ± 3  -94 ± 3
CCC1(O)CN=C1Cl>>C/C=C1/CN=C1Cl.O  319 ± 2  59 ± 2
CC1=C(CN)CC(O)N1>>Cc1[nH]ccc1CN.O  227 ± 3  -14 ± 3
COC(CO)NO>>COC(=N)CO.O  265 ± 2  -153 ± 2
NC(=O)COCOCO>>NC(=O)C1COCO1.O  347 ± 3  -11 ± 3
COCC(C=O)/C=C/C(=O)O>>COCC(C=O)C=C=C=O.O  347 ± 2  215 ± 2
CCC/C(C)=C(\N)CO>>C=C(N)C(=C)CCC.O  298 ± 3  38 ± 3
C/C=C/C(C)(C)CCO>>C=CC(C)(C)/C=C/C.O  299 ± 2  53 ± 2
N=CC([SiH3])CO>>C=C([SiH3])C=N.O  268 ± 2  41 ± 2
COCOCCCO>>C=CCOCOC.O  302 ± 1  52 ± 1
NCC#CC(O)O>>NC=C=C=CO.O  284 ± 2  78 ± 2
OCC1CON=CN1CCF>>C=C1CON=CN1CCF.O  309 ± 3  34 ± 3
C#CC(O)(CN)NC>>C#C/C(CN)=N\C.O  203 ± 2  35 ± 2
C=CC(O)(CN)C[SiH3]>>C=C=C(CN)C[SiH3].O  322 ± 2  105 ± 2
NCC#CC(O)O>>NCC#CC=O.O  194 ± 2  35 ± 2